Addition, calculated barrier and reaction energy (electronic energies, gas phase; relative to separate molecules; closed-shell steps only)

(barrier, reaction energy; eV)
- BC.OCc1ccc[nH]1 → CBC1(CO)CC=CN1: 0.46 ± 0.03, -0.33 ± 0.03
- C#CCc1ccc[nH]1.Cl → C#CCC1(Cl)C=CCN1: 0.75 ± 0.03, 0.22 ± 0.03
- C#[N+][O-].CP(C)c1ccc[nH]1 → CP(C)c1[nH]ccc1/C=N\O: 0.78 ± 0.04, -1.62 ± 0.03
- C=C1CNCP1.O=CC=C=C=S → OC(C=C=C=S)CC1=PCNC1: 0.83 ± 0.04, -0.86 ± 0.04
- Br.CP(C)c1ccc[nH]1 → CP(C)C1=CCC(Br)N1: 0.83 ± 0.03, 0.03 ± 0.03
- Br.Fc1ccc(-c2ccc[nH]2)cc1 → Fc1ccc([C@H]2NC=C[C@@H]2Br)cc1: 1.10 ± 0.04, 0.28 ± 0.04
- Br.CS(=O)(=O)c1ccc[nH]1 → CS(=O)(=O)[C@H]1NC=C[C@@H]1Br: 1.21 ± 0.03, 0.15 ± 0.03
- BC.ClCc1ccc[nH]1 → CB[C@H]1C=C[C@H](CCl)N1: 1.28 ± 0.03, -0.15 ± 0.03
- BC.c1cc[nH]c1 → CBC1C=CCN1: 1.29 ± 0.02, -0.12 ± 0.02
- BO.CC(C)(C)c1ccc[nH]1 → CC(C)(C)[C@H]1C=C[C@H](BO)N1: 1.42 ± 0.03, -0.28 ± 0.03
- Brc1ccc[nH]1.CC(=O)O → CC(=O)OC1(Br)CC=CN1: 1.55 ± 0.03, 0.07 ± 0.03
- C=P.Clc1ccc(-c2ccc[nH]2)cc1 → PCC1C=NC(c2ccc(Cl)cc2)=C1: 1.70 ± 0.05, -0.37 ± 0.04
- CS.FCc1ccc[nH]1 → CS[C@H]1C=C[C@H](CF)N1: 1.73 ± 0.03, 0.12 ± 0.03
- C=CO.Nc1ccc[nH]1 → C[C@H](O)[C@@H]1C=CN=C1N: 1.78 ± 0.03, -0.87 ± 0.03
- F.NC(=O)c1ccc[nH]1 → NC(=O)C1=CCC(F)N1: 2.00 ± 0.03, 0.36 ± 0.03
- Clc1ccc[nH]1.c1ccoc1 → ClC1=NC=C[C@H]1[C@@H]1C=COC1: 2.00 ± 0.03, 0.30 ± 0.03
- C#Cc1ccc[nH]1.[SiH4] → [SiH3]C=C=C1CC=CN1: 2.13 ± 0.02, -0.31 ± 0.02
- P.c1c[nH]c(C2CC2)c1 → PC1(C2CC2)CC=CN1: 2.22 ± 0.03, 0.13 ± 0.03
- CCc1ccc[nH]1.c1c[nH]cn1 → C/C=C1/NC=C[C@H]1[C@H]1CN=CN1: 2.41 ± 0.04, 0.68 ± 0.04
- CCO.Fc1ccc[nH]1 → CCO[C@H]1C=CN[C@@H]1F: 2.67 ± 0.03, -0.06 ± 0.03
- Clc1ccc(-c2ccc[nH]2)cc1.S → SC1(Cl)C=CC(c2ccc[nH]2)=CC1: 2.73 ± 0.10, 0.59 ± 0.04
- C=COC.O=Cc1ccc[nH]1 → CO/C=C\[C@H]1C=C[C@H](C=O)N1: 2.75 ± 0.04, 0.59 ± 0.03
- CC(=O)O.O=C(O)c1ccc[nH]1 → O=C(O)C[C@H]1C=C[C@H](C(=O)O)N1: 2.81 ± 0.04, 0.56 ± 0.04
- N#Cc1ccc[nH]1.O → N#C[C@H]1NC=C[C@@H]1O: 2.95 ± 0.02, 0.64 ± 0.02
- C1=CCC=C1.c1cc[nH]c1 → C1=CCC(C2CC=CN2)=C1: 4.23 ± 0.03, -0.05 ± 0.03